Isomers by computed energy, kJ/mol (gas phase, no zero-point energy; best shapes found; ±3 kJ/mol)

| isomer | energy |
|---|---|
| C[C@@H]1C=CCC[C@]1(O)F | 0 |
| C/C=C\CCCC(=O)F | 21 |
| C[C@H]1C(F)=CCC[C@@H]1O | 40 |
| C[C@@H]1[C@@H]2CCC[C@@]1(F)O2 | 70 |
| C/C=C(/F)CCCC=O | 91 |